Calculated reactions, lowest barriers found (electronic energies, gas phase; products apart)

C[BH-](C)[S+]1CC1CF
- CB(C)SC(C)CF: reaction energy -42 ± 1 kcal/mol   barrier 44 ± 1 kcal/mol
- CB(C)SCCCF: reaction energy -42 ± 1 kcal/mol   barrier 44 ± 1 kcal/mol
- CCBSCCCF: reaction energy -28 ± 1 kcal/mol   barrier 56 ± 1 kcal/mol
- C[BH-](C)[SH+]/C=C\CF: reaction energy 8 ± 1 kcal/mol   barrier 58 ± 2 kcal/mol
- C=C1C[S+]1[BH-](C)C.F: reaction energy 22 ± 1 kcal/mol   barrier 75 ± 1 kcal/mol

CCC(F)(Cl)Br
- Br.C/C=C(/F)Cl: reaction energy 20 ± 1 kcal/mol   barrier 54 ± 1 kcal/mol
- Br.C/C=C(\F)Cl: reaction energy 20 ± 1 kcal/mol   barrier 54 ± 1 kcal/mol
- C/C=C(/F)Br.Cl: reaction energy 19 ± 1 kcal/mol   barrier 60 ± 1 kcal/mol
- C/C=C(\F)Br.Cl: reaction energy 19 ± 1 kcal/mol   barrier 60 ± 1 kcal/mol
- C/C=C(\Cl)Br.F: reaction energy 15 ± 1 kcal/mol   barrier 70 ± 1 kcal/mol
- C/C=C(/Cl)Br.F: reaction energy 15 ± 1 kcal/mol   barrier 70 ± 1 kcal/mol
- C[C@@H](Br)[C@@H](F)Cl: reaction energy -2 ± 1 kcal/mol   barrier 76 ± 1 kcal/mol
- CC(F)(Cl)CBr: reaction energy -4 ± 1 kcal/mol   barrier 79 ± 1 kcal/mol
- Br.FC1(Cl)CC1: reaction energy 30 ± 1 kcal/mol   barrier 86 ± 2 kcal/mol
- ClC1(Br)CC1.F: reaction energy 24 ± 1 kcal/mol   barrier 94 ± 1 kcal/mol

CNOC#CBr
- C=N.O=C=CBr: reaction energy -53 ± 1 kcal/mol   barrier 15 ± 1 kcal/mol
- CNC(Br)=C=O: reaction energy -67 ± 1 kcal/mol   barrier 20 ± 2 kcal/mol